Easiest reactions found, calculated (gas phase, no zero-point energy; reactants and products apart; ±0.6 kcal/mol)

reaction, reaction energy, barrier (kcal/mol)
O=CCO[SiH](O)CO>>OC[Si]1(O)OCCO1  -39  43
O=CCO[SiH](O)CO>>OC[Si@H]1OC[C@@H](O)O1  0  49
O=CCO[SiH](O)CO>>O[C@H]1CO[Si@H](O)CO1  -4  53
O=CCO[SiH](O)CO>>O/C=C/O[SiH](O)CO  12  74
O=CCO[SiH](O)CO>>C=O.O=CCO[Si-]=[OH+].[H][H]  59  75
O=CCO[SiH](O)CO>>C=C=O.OC[SiH](O)O  10  92
CC(=N)/C(C)=C(/F)OC1=CC1>>C/C(NC1=CC1)=C(\C)C(=O)F  -39  17
CC(=N)/C(C)=C(/F)OC1=CC1>>C.C/C(C#N)=C(\F)OC1=CC1  6  104
NCOCl.OC/N=C(/F)Br>>Br.OC/N=C(/F)NCOCl  -7  23